Computed reactions, easiest found (gas phase, electronic energies; products apart)

C=C1CC(C)(C=N)O1

| product | barrier (kcal/mol) | reaction energy (kcal/mol) | kind |
|---|---|---|---|
| CC1(C=N)CC(=O)C1 | 41 ± 2 | -14 ± 1 | [1,3] shift of a group |


COC(F)CC(C)=O

| product | barrier (kcal/mol) | reaction energy (kcal/mol) | kind |
|---|---|---|---|
| CO/C=C/C(C)=O.F | 50 ± 1 | +15 ± 1 | loss of hydrogen fluoride |
| CO/C=C\C(C)=O.F | 54 ± 1 | +18 ± 1 | loss of hydrogen fluoride |
| C=C(O)CC(F)OC | 69 ± 1 | +10 ± 1 | [1,3] hydrogen shift |
| CC(=O)/C=C\F.CO | 73 ± 1 | +29 ± 1 | loss of methanol |
| CC(=O)CC=O.CF | 83 ± 1 | +16 ± 1 | loss of fluoromethane |
| C[C@]1(O)CO[C@@H](F)C1 | 85 ± 1 | -7 ± 1 |  |
| C.O=C1COC(F)C1 | 94 ± 1 | +5 ± 1 | loss of methane |
| C.CC(=O)CC(=O)F | 104 ± 1 | -8 ± 1 | loss of methane |